Computed reactions, easiest found (gas phase, electronic energies; reactants and products apart; closed-shell steps only; from a machine-learned potential)

product, barrier, reaction energy (kcal/mol)

Start: NC1=NN=C(F)C1O
NC1N=NC(F)=C1O	39.3 ± 0.6	11.3 ± 0.6  ([1,5] hydrogen shift)
NC1=C(O)C(F)N=N1	41.4 ± 0.6	9.8 ± 0.6  ([1,5] hydrogen shift)
NC1(O)C=C(F)N=N1	53.0 ± 0.6	8.8 ± 0.6  ([1,5] shift of a group)
N=C1NN=C(F)C1O	54.4 ± 0.6	-1.1 ± 0.6  ([1,3] hydrogen shift)
NC1=CC(O)(F)N=N1	57.3 ± 0.6	-2.3 ± 0.6  ([1,5] shift of a group)
N[C]/N=N/C(F)=C\O	59.3 ± 0.6	45.2 ± 0.6  (ring opening)
N[C@]12NN=C(F)[C@H]1O2	63.3 ± 0.6	15.9 ± 0.6

* * *

Start: C[C@H]1S[C@H]1S.N/C=C1\CCS1
CC(S)C=S.N=CC1CCS1	16.3 ± 0.8	-1.8 ± 0.8

* * *

Start: O/N=C1/C(=S)C1O
O=CC(S)=C=NO	6.2 ± 0.5	-29.3 ± 0.5
O/C=C(\C#[S+])[N-]O	16.8 ± 2.1	4.1 ± 2.1  (ring opening)
ON=C=C1SC1O	17.3 ± 0.5	-10.5 ± 0.5  ([1,3] shift of a group)

* * *

Start: CNN(C)SSC(=C=N)N=O
C[NH2+]N(C)SS/C(C#N)=N\[O-]	11.1 ± 0.8	3.3 ± 0.8  ([1,7] hydrogen shift)
CNN(C)SS/C(C#N)=N/O	20.1 ± 0.8	-28.1 ± 0.8  ([1,5] hydrogen shift)
CNN(C)SSc1cnon1	52.4 ± 0.8	-25.0 ± 0.8

* * *

Start: C=C(C)C(=C)C#N
CC1=C(C#N)CC1	43.3 ± 0.5	6.0 ± 0.5  (ring closure (ring of 4))
C[C@@]12C[C@@]1(C#N)C2	65.7 ± 0.5	24.6 ± 0.5
C=C1[C]NC=C1C	94.0 ± 0.6	35.3 ± 0.5
C#CC.C=C=C=N	97.4 ± 0.5	81.0 ± 0.5

* * *

Start: CC=C=C(CC)NN
C/C=C\[C-](CC)[NH+]=N	31.4 ± 0.6	-2.5 ± 0.6  ([1,4] hydrogen shift)
C/C=C/C(CC)=N/N	46.1 ± 0.6	-25.0 ± 0.6  ([1,3] hydrogen shift)
C=C/[C-]=C(/CC)[NH2+]N	63.1 ± 0.6	52.8 ± 0.6  ([1,5] hydrogen shift)

* * *

Start: B/C(N)=C(/[BH2-]C1=CCCC1)C#[O+]
NC1=C(BC2=CCCC2)C=[O+][BH2-]1	18.4 ± 0.8	-58.6 ± 0.8

* * *

Start: CC/C(CS)=N\C
CC/C(C[S-])=[NH+]\C	12.0 ± 0.5	11.6 ± 0.5  ([1,4] hydrogen shift)
CC/C(=C\S)NC	58.9 ± 0.5	1.0 ± 0.5  ([1,3] hydrogen shift)
C/N=C1/CS1.CC	77.3 ± 0.5	24.8 ± 0.5  (loss of ethane)
C.C=NC(=C)CS	83.0 ± 0.5	21.4 ± 0.5  (loss of methane)

* * *

Start: CN[C@H]1C[C@@H]2CC[C@@H]2O1
C/N=C/C[C@@H]1CC[C@@H]1O	51.8 ± 0.6	5.2 ± 0.6
CN[C@H](O)C[C@H]1C=CC1	76.2 ± 0.6	16.8 ± 0.6
C/N=C/O[C@H]1CC[C@H]1C	87.7 ± 0.7	4.4 ± 0.6

* * *

Start: C=C(F)[C@]1(O)C[C@H](O)C1=S
C=C(F)[C@]1(O)CC(=O)[C@@H]1S	37.1 ± 0.7	-12.2 ± 0.7
C[C@@]1(F)O[C@H]2C[C@]1(O)C2=S	60.8 ± 0.7	-9.4 ± 0.7
C[C@]1(F)O[C@]12C[C@H](O)C2=S	69.0 ± 0.7	4.1 ± 0.7
C=C(F)C1(O)C=CC1=S.O	71.5 ± 0.7	12.6 ± 0.7  (loss of water)
C=C(F)C1=CC(O)C1=S.O	75.6 ± 0.7	8.6 ± 0.7  (loss of water)
C=C(F)C(C)(O)C(=S)C=O	81.4 ± 0.7	-11.2 ± 0.7
C=C(F)[C@H](O)C[C@@H]1OC1=S	82.8 ± 0.7	6.3 ± 0.7

* * *

Start: C[C@H](Cl)[C@@](C)(F)[C@H](F)CO
C=C([C@H](C)Cl)[C@H](F)CO.F	57.2 ± 0.7	16.6 ± 0.7  (loss of hydrogen fluoride)
C=C(F)[C@](C)(F)[C@H](C)Cl.O	73.8 ± 0.7	11.1 ± 0.7  (loss of water)

* * *

Start: C=C1[C@H](P)[C@]1(N)S
C=CC(P)C(N)=S	47.4 ± 0.5	-36.3 ± 0.5